Computed activation energies (gas phase, no zero-point energy; closed-shell steps only)

Reactant: C=C(C)CCC(C)C#N
Product: CC1(C)CCC1(C)C#N
Barrier: 61.4 ± 2.1 kcal/mol

Reactant: C=C(C)CCC(C)C#N
Product: C=CC(=C)C.CC=C=N
Barrier: 71.7 ± 0.7 kcal/mol

Reactant: C=C(C)CCC(C)C#N
Product: C=C(C)[C@H]1C[C@H](C)[C]N1
Barrier: 83.8 ± 0.6 kcal/mol

Reactant: C=C(C)CCC(C)C#N
Product: CC1(C)CCC(C#N)C1
Barrier: 94.8 ± 0.7 kcal/mol

Reactant: C=C(C)CCC(C)C#N
Product: C[C@H]1CC[C@@](C)(C#N)C1
Barrier: 96.3 ± 0.7 kcal/mol